Easiest reactions found, calculated (gas phase, no zero-point energy; products apart; closed-shell steps only; from a machine-learned potential)

product, reaction energy, barrier (kcal/mol)

**CC/C(C)=C/C(Cl)(Br)OC**
Br.C=C(/C=C(/Cl)OC)CC	17.2 ± 0.7	26.5 ± 0.7
CCC(C)(Cl)/C=C(/Br)OC	-0.7 ± 0.7	32.4 ± 0.7
C=C(/C=C(\Br)OC)CC.Cl	18.6 ± 0.7	36.8 ± 0.7
C/C=C(C)\C=C(/Br)OC.Cl	17.4 ± 0.7	41.4 ± 0.7
Br.CCC(C)=C=C(Cl)OC	30.7 ± 0.7	41.4 ± 0.7
CCC(C)=C=C(Br)OC.Cl	30.2 ± 0.7	46.1 ± 0.7
CBr.CC/C(C)=C/C(=O)Cl	-10.1 ± 0.7	59.1 ± 0.8
C=O.CCC(C)/C=C(\Cl)Br	15.2 ± 0.7	59.8 ± 0.7

**CC/C(C)=C(\CC)C(N)CC**
CC[C@@H](C)[C@@]1(CC)N[C@@H]1CC	8.7 ± 0.8	79.2 ± 0.8
CC[C@@H](C)C1([C@H](N)CC)CC1	10.0 ± 0.8	84.5 ± 2.1
CC/C=C(/C)CC.CCC=N	17.0 ± 0.8	98.7 ± 0.8
CC.CC/C(C)=C(/C=N)CC	13.6 ± 0.8	104.1 ± 0.8

**C/C=C(/C)C(C)B(C)O**
CC[C@@]1(C)CB(O)[C@@H]1C	7.3 ± 0.6	66.6 ± 0.7
C.C=C/C(C)=C/B(C)O	14.4 ± 0.6	79.1 ± 2.1
C.C=C/C(C)=C\B(C)O	14.7 ± 0.6	81.3 ± 0.6
CC/C=C(/C)C(C)BO	11.9 ± 0.6	102.4 ± 0.6

**CCS/N=C/CON**
C=CNSCC.N=O	28.1 ± 0.6	44.0 ± 0.6
CCSN/C=C\ON	3.1 ± 0.6	57.0 ± 0.6
C=C.NOCCN=S	44.3 ± 2.1	57.7 ± 0.6
CCS/N=C/C=O.N	-35.5 ± 0.6	62.7 ± 0.6
C=C.NOC/C=N/S	28.1 ± 0.6	65.4 ± 0.6

**CCN(O)C(C)COC**
C/C=N/C(C)COC.O	-25.1 ± 0.6	59.9 ± 0.6
C/C=N\C(C)COC.O	-24.4 ± 0.6	63.8 ± 0.6
CCN(COC)C(C)O	-29.0 ± 0.6	84.8 ± 0.6

**COC1=C2C(=COC2C)B1**
C/C=C1C(C=O)=[BH-]C/1=[O+]\C	-3.2 ± 0.7	30.8 ± 0.7
COC1=[BH-]C2=C1C(C)=[O+]C2	12.6 ± 0.7	64.4 ± 0.8

**CC1C=C(C(=O)S)NO1**
CC1C=C(C(O)=S)NO1	0.5 ± 0.6	31.0 ± 0.6
CC1CC(C(=O)[S-])=[NH+]O1	5.4 ± 0.6	35.3 ± 0.6

**N=C1OCC1O**
[NH2+]=C1OCC1[O-]	35.4 ± 0.5	42.7 ± 0.4
C=CO.N=C=O	-10.1 ± 0.4	52.4 ± 0.4
C=O.N=C=CO	38.8 ± 0.4	59.2 ± 0.5
N#CC(O)CO	-13.5 ± 0.4	66.0 ± 0.4
COC(=N)C=O	-9.0 ± 0.4	86.8 ± 0.4
N#COCCO	3.0 ± 0.4	88.8 ± 0.6
N=C1OCC1=O.[H][H]	26.6 ± 0.4	96.3 ± 0.4

**CON([C@H](C)CN)[C@@H](C)O**
C/C(CN)=N\C(C)O.CO	-21.1 ± 0.7	58.1 ± 0.7
CC(=O)NC(C)CN.CO	-44.2 ± 0.7	61.9 ± 0.7
CC=O.CONC(C)CN	14.6 ± 0.7	73.7 ± 0.7
C/C=C\N.CONC(C)O	14.5 ± 0.7	85.3 ± 0.7

**CN[C@@]1(C)C[C@@H]1C**
CCC/C(C)=N/C	-14.1 ± 0.5	56.5 ± 0.5
C=C(NC)C(C)C	-11.8 ± 0.5	65.7 ± 0.5
CC/C=C(\C)NC	-10.7 ± 0.5	66.7 ± 2.1
C[NH2+][C@@]1(C)[CH-][C@@H]1C	68.2 ± 0.5	70.8 ± 0.5

**C/C(N)=C1\CCCCN1**
CCCCC(=N)C(C)=N	2.5 ± 0.6	83.2 ± 0.6

**C[C@@H]1CCO[C@]1(C)C(=O)F**
C=CCCO/C(C)=C(/O)F	47.4 ± 0.7	65.9 ± 0.7
C[C@@H]1CCO[C@]1(C)F.[C-]#[O+]	6.2 ± 0.7	66.8 ± 0.7
C/C(=C(/O)F)C(C)CC=O	18.1 ± 0.7	72.5 ± 0.7
C/C=C/CO/C(C)=C(\O)F	42.6 ± 0.7	76.2 ± 0.7
C=C[C@@H](C)[C@](C)(O)C(=O)F	9.9 ± 0.7	85.2 ± 0.7
C[C@]12OCC[C@H]1C[C@@]2(O)F	18.9 ± 0.7	91.2 ± 0.7